Computed reactions, easiest found (gas phase, electronic energies; relative to the pair in contact; products in contact; from a machine-learned potential, ±0.2 kcal/mol)

Start: C=CCC=O.[OH-]
  O.[CH-]=CCC=O   ΔE = +13.3 kcal/mol; barrier 14.3 kcal/mol  (hydrogen transfer between molecules)